Calculated reaction energies (electronic energies, gas phase; products apart; closed-shell steps only; machine-learned potential, ±2 kJ/mol)

reactant: O=C1CO[S:1]/[C:2]1=[N:3]\[Cl:4]
product: O=C(CO[S:1][Cl:4])[C:2]#[N:3]
bonds: broken S1–C2, N3–Cl4; formed S1–Cl4
reaction energy: -55 kJ/mol

reactant: O=[C:1]1[CH2:2][O:3][S:4]/[C:5]1=N\Cl
product: ClN=[C:5]=[S:4].[CH2:2]=[O:3].[O+]#[C-:1]
bonds: broken C1–C2, C1–C5, O3–S4
reaction energy: +58 kJ/mol

reactant: O=C1/C(=N/Cl)[S:3][O:2][CH2:1]1
product: O=C(/C(=N/Cl)[SH:3])[CH:1]=[O:2]
bonds: broken C1–H4, O2–S3; formed S3–H4
reaction energy: -34 kJ/mol

reactant: Cl/N=C1\SO[CH2:2]C1=[O:1]
product: Cl/N=c1\so[cH:2]c1[OH:1]
bonds: broken C2–H3; formed O1–H3
reaction energy: -18 kJ/mol

reactant: C[N:3](C)C[S:1][S:2]Cc1cccs1
product: C[N+:3](C)(C[S-:1])[S:2]Cc1cccs1
bonds: broken S1–S2; formed S2–N3
reaction energy: +167 kJ/mol

reactant: CN(C)[CH2:1][S:2][S:3]Cc1cccs1
product: CN(C)[CH:1]=[S:2].c1csc(C[SH:3])c1
bonds: broken C1–H4, S2–S3; formed S3–H4
reaction energy: +42 kJ/mol

reactant: CN(C)[CH2:1]SSC[c:2]1cc[cH:3]s1
product: CN(C)[C@@H:1]1SSC[C@H:2]2C=C[C@H:3]1S2
bonds: broken C1–H4; formed C1–C3, C2–H4
reaction energy: +243 kJ/mol

reactant: CN(C)[CH2:1]SSC[c:2]1cc[cH:3]s1
product: CN(C)[C@@H:1]1SSC[C@@H:2]2C=C[C@@H:3]1S2
bonds: broken C1–H4; formed C1–C3, C2–H4
reaction energy: +239 kJ/mol

reactant: CN(C)CSS[CH2:1][c:2]1ccc[s:3]1
product: CN(C)CSS[CH:1]=[C:2]=C/C=C\[SH:3]
bonds: broken C1–H4, C2–S3; formed S3–H4
reaction energy: +201 kJ/mol

reactant: CN(C)CSSC[c:1]1[cH:2]cc[s:3]1
product: CN(C)CSSC[CH:1]=[C:2]=CC=[S:3]
bonds: broken C1–S3, C2–H4; formed C1–H4
reaction energy: +189 kJ/mol

reactant: C#C[C@@:1](C)([OH:2])[C@@:3](Cl)(CN)N=[NH:4]
product: C#C[C:1](C)=[O:2].NC/[C:3](Cl)=N\[NH2:4]
bonds: broken C1–C3, O2–H5; formed N4–H5
reaction energy: +32 kJ/mol

reactant: C#C[C@@](C)(O)[C@@:1](N=N)([Cl:2])[CH2:3]N
product: C#CC(C)(O)/[C:1](N=N)=[CH:3]\N.[ClH:2]
bonds: broken C1–Cl2, C3–H4; formed Cl2–H4
reaction energy: +76 kJ/mol

reactant: C[C@](O)([C@@](Cl)(C[NH2:3])N=N)[C:2]#[CH:1]
product: C[C@]1(O)[C@](Cl)(N=N)C[NH:3][CH:1]=[CH:2]1
bonds: broken N3–H4; formed C1–N3, C2–H4
reaction energy: -135 kJ/mol

reactant: C#[C:1][C@:2](C)([C@@](Cl)(CN)N=N)[OH:3]
product: C#[CH:1].C[C:2](C(Cl)(CN)N=N)=[O:3]
bonds: broken C1–C2, O3–H4; formed C1–H4
reaction energy: +67 kJ/mol

reactant: ClC#C[C:1]1([Cl:2])[CH2:3][CH2:4]1
product: ClC#C[C:1](=[CH2:3])[CH2:4][Cl:2]
bonds: broken C1–Cl2, C3–C4; formed Cl2–C4
reaction energy: -44 kJ/mol

reactant: Cl[C:1]#C[C:2]1([Cl:3])CC1
product: Cl[C:1](=C=[C:2]1CC1)[Cl:3]
bonds: broken C2–Cl3; formed C1–Cl3
reaction energy: +21 kJ/mol

reactant: ClC#C[C:1]1([Cl:2])C[CH2:3]1
product: ClC#C[C:1]1=[CH:3]C1.[ClH:2]
bonds: broken C1–Cl2, C3–H4; formed Cl2–H4
reaction energy: +159 kJ/mol

reactant: ClC#[C:1][C:2]1([Cl:3])CC1
product: Cl[C][C:1](=[C:2]1CC1)[Cl:3]
bonds: broken C2–Cl3; formed C1–Cl3
reaction energy: +169 kJ/mol

reactant: Cl[C:1]#C[C:2]1(Cl)[CH2:3][CH2:4]1
product: Cl[CH:1]=C=[C:2](Cl)[CH:3]=[CH2:4]
bonds: broken C2–C4, C3–H5; formed C1–H5
reaction energy: -63 kJ/mol

reactant: C[C@H](Br)C1=N[C@H:1](C)[S:2]1
product: CC(Br)C(/N=[CH:1]/C)=[S:2]
bonds: broken C1–S2
reaction energy: -6 kJ/mol

reactant: C[C@H](Br)C1=N[C@H:1](C)[S:2]1
product: CC(Br)C(/N=[CH:1]\C)=[S:2]
bonds: broken C1–S2
reaction energy: -2 kJ/mol

reactant: C[C@H](Br)[C:3]1=[N:2][C@H:1](C)[S:4]1
product: CC(Br)[C:3]#[N:2].C[CH:1]=[S:4]
bonds: broken C1–N2, C3–S4
reaction energy: +59 kJ/mol

reactant: C[C@H]1N=C([C@H:1]([CH3:2])[Br:3])S1
product: CC1N=C([CH:1]=[CH2:2])S1.[BrH:3]
bonds: broken C1–Br3, C2–H4; formed Br3–H4
reaction energy: +88 kJ/mol

reactant: C[C@H:1]1N=C([C@H:2](C)[Br:3])S1
product: C[C:1]1=N/C(=[CH:2]\C)S1.[BrH:3]
bonds: broken C1–H4, C2–Br3; formed Br3–H4
reaction energy: +77 kJ/mol

reactant: C[C@@H]1SC([C@H:2](C)Br)=[N:1]1
product: CC1S/C(=[C:2](/C)Br)[NH:1]1
bonds: broken C2–H3; formed N1–H3
reaction energy: +37 kJ/mol

reactant: SN1CSCO[C:2]1([OH:1])[F:3]
product: SN1CSCO[C:2]1=[O:1].[FH:3]
bonds: broken O1–H4, C2–F3; formed F3–H4
reaction energy: +14 kJ/mol

reactant: F[C:2]1([OH:1])OCSC[N:3]1S
product: F[C:2](OCSC[NH:3]S)=[O:1]
bonds: broken O1–H4, C2–N3; formed N3–H4
reaction energy: -4 kJ/mol

reactant: F[C:2]1([OH:1])N(S)CSC[O:3]1
product: F[C:2](N(S)CSC[OH:3])=[O:1]
bonds: broken O1–H4, C2–O3; formed O3–H4
reaction energy: -26 kJ/mol